Lowest calculated barriers found (gas phase, electronic energies; reactants and products apart; closed-shell steps only; machine-learned potential)

C=NC(C)(C)N(N)CC
→ CCN=N.CN=C(C)C: barrier 49 ± 1 kcal/mol; reaction energy 10 ± 1 kcal/mol
→ CCN1NCNC1(C)C: barrier 52 ± 1 kcal/mol; reaction energy -13 ± 1 kcal/mol
→ C=C.C=NC(C)(C)NN: barrier 74 ± 1 kcal/mol; reaction energy 22 ± 1 kcal/mol  (loss of ethylene)
→ C=NN.CCN=C(C)C: barrier 83 ± 1 kcal/mol; reaction energy 8 ± 1 kcal/mol

* * *

COC=C=C(O)Br
→ Br.COC=C=C=O: barrier 25 ± 1 kcal/mol; reaction energy -2 ± 1 kcal/mol  (loss of hydrogen bromide)
→ CO/C=C/C(=O)Br: barrier 39 ± 1 kcal/mol; reaction energy -39 ± 1 kcal/mol  ([1,3] hydrogen shift)
→ C#CC(=O)Br.CO: barrier 39 ± 1 kcal/mol; reaction energy 6 ± 1 kcal/mol  (loss of methanol)
→ CO/C=C\C(=O)Br: barrier 43 ± 1 kcal/mol; reaction energy -34 ± 1 kcal/mol  ([1,3] hydrogen shift)
→ C#CC(O)Br.C=O: barrier 56 ± 1 kcal/mol; reaction energy 15 ± 1 kcal/mol  (loss of formaldehyde)
→ COC#CC(=O)Br.[H][H]: barrier 70 ± 1 kcal/mol; reaction energy 26 ± 1 kcal/mol  (loss of hydrogen)

* * *

C=CC(F)(Cl)CBO
→ OBC/C(F)=C\CCl: barrier 39 ± 1 kcal/mol; reaction energy -1 ± 1 kcal/mol  ([1,3] shift of a group)
→ OB1CCC(F)(Cl)C1: barrier 45 ± 1 kcal/mol; reaction energy -27 ± 1 kcal/mol
→ OBC[C@H]1C[C@]1(F)Cl: barrier 50 ± 1 kcal/mol; reaction energy 14 ± 1 kcal/mol
→ C=C/C(Cl)=C\BO.F: barrier 57 ± 1 kcal/mol; reaction energy 9 ± 1 kcal/mol  (loss of hydrogen fluoride)
→ OBC[C@]1(F)C[C@H]1Cl: barrier 58 ± 1 kcal/mol; reaction energy 12 ± 1 kcal/mol
→ C[C@H]1OBC[C@]1(F)Cl: barrier 62 ± 1 kcal/mol; reaction energy -11 ± 1 kcal/mol
→ FC1(Cl)CBOCC1: barrier 73 ± 1 kcal/mol; reaction energy -12 ± 1 kcal/mol

* * *

C#CC(C)=C=C(C)F
→ C=C(F)C1=C(C)C1=C: barrier 49 ± 1 kcal/mol; reaction energy 1 ± 1 kcal/mol
→ C#C/C(C)=C\C(=C)F: barrier 65 ± 1 kcal/mol; reaction energy -16 ± 1 kcal/mol  ([1,3] hydrogen shift)
→ C#CC(=C)C#CC.F: barrier 66 ± 1 kcal/mol; reaction energy 10 ± 1 kcal/mol  (loss of hydrogen fluoride)
→ C#CC(C)=C=C=C.F: barrier 68 ± 1 kcal/mol; reaction energy 19 ± 1 kcal/mol  (loss of hydrogen fluoride)
→ CC#CC(C)=C=CF: barrier 74 ± 1 kcal/mol; reaction energy 0 ± 1 kcal/mol  ([1,5] shift of a group)
→ CC=C=C(C)C#CF: barrier 105 ± 1 kcal/mol; reaction energy 16 ± 1 kcal/mol  ([1,5] shift of a group)

* * *

COCC1=C(O)NC1C
→ C=C1C(=O)NC1C.CO: barrier 30 ± 1 kcal/mol; reaction energy -11 ± 1 kcal/mol  (loss of methanol)
→ C/C=C(/COC)C(=N)O: barrier 32 ± 1 kcal/mol; reaction energy -23 ± 1 kcal/mol  (ring opening)
→ COCC(=C=O)C(C)N: barrier 52 ± 1 kcal/mol; reaction energy -12 ± 1 kcal/mol
→ C=CC(COC)C(=N)O: barrier 76 ± 1 kcal/mol; reaction energy -21 ± 1 kcal/mol

* * *

CC[C@H](CCO)[C@H](C)C(C)=O
→ C=C(O)[C@@H](C)[C@H](CC)CCO: barrier 70 ± 1 kcal/mol; reaction energy 13 ± 1 kcal/mol  ([1,3] hydrogen shift)
→ CCC(CCO)/C(C)=C(\C)O: barrier 75 ± 1 kcal/mol; reaction energy 10 ± 1 kcal/mol  ([1,3] hydrogen shift)
→ C=C=O.CCC(CC)CCO: barrier 94 ± 1 kcal/mol; reaction energy 28 ± 1 kcal/mol  (loss of ketene)

* * *

C#CNC(F)P.CC(C)/N=C/S
→ CC(C)/N=C/SC[C]NC(F)P: barrier 27 ± 1 kcal/mol; reaction energy -3 ± 1 kcal/mol  (addition)
→ C=C=NC(F)P.CC(C)/N=C/S: barrier 29 ± 1 kcal/mol; reaction energy -13 ± 1 kcal/mol

* * *

C=CC(=S)CN.O=CCC1CC1
→ NC/C(S)=C/CC(=O)CC1CC1: barrier 30 ± 1 kcal/mol; reaction energy -26 ± 1 kcal/mol  (addition)
→ C/C=C(/CN)S[C@H]1C[C@@H]1CC=O: barrier 54 ± 1 kcal/mol; reaction energy -19 ± 1 kcal/mol  (addition)

* * *

CSN(C)C(N)C(O)O
→ CSN(C)C(N)C=O.O: barrier 48 ± 1 kcal/mol; reaction energy 15 ± 1 kcal/mol  (loss of water)
→ CNSC.N=CC(O)O: barrier 62 ± 1 kcal/mol; reaction energy 23 ± 1 kcal/mol

* * *

C=CC(O)(Cl)Br.CCN1OC1S
→ CCN1O[C@H]1SCC[C@](O)(Cl)Br: barrier 49 ± 1 kcal/mol; reaction energy -27 ± 1 kcal/mol  (addition)

* * *

NCC(Br)C=C=O
→ [O-]C1=CC(Br)C[NH2+]1: barrier 6 ± 1 kcal/mol; reaction energy 1 ± 1 kcal/mol  (ring closure (ring of 5))
→ O=C1CC(Br)CN1: barrier 48 ± 1 kcal/mol; reaction energy -32 ± 1 kcal/mol
→ C=N.O=C/C=C/Br: barrier 72 ± 1 kcal/mol; reaction energy 27 ± 1 kcal/mol

* * *

CC1CCOCOC1
→ C=CC(C)COCO: barrier 74 ± 1 kcal/mol; reaction energy 11 ± 1 kcal/mol
→ C=C(C)CCOCO: barrier 75 ± 1 kcal/mol; reaction energy 9 ± 1 kcal/mol
→ C=O.CC1CCOC1: barrier 76 ± 1 kcal/mol; reaction energy 19 ± 1 kcal/mol  (loss of formaldehyde)
→ OCCC1CCOC1: barrier 98 ± 1 kcal/mol; reaction energy 0 ± 1 kcal/mol
→ CCC(C)COC=O: barrier 102 ± 1 kcal/mol; reaction energy -17 ± 1 kcal/mol
→ CC(C)CCOC=O: barrier 107 ± 2 kcal/mol; reaction energy -17 ± 1 kcal/mol